Calculated reactions, lowest barriers found (gas phase, no zero-point energy; products apart; closed-shell steps only; from a machine-learned potential)

product, barrier, reaction energy (kJ/mol)

Reactions of NC(=O)CC(=O)OCOc1ccccc1
N=C(O)CC(=O)OCOc1ccccc1	201 ± 4	58 ± 4
CC(=O)OCOc1ccccc1.N=C=O	376 ± 4	65 ± 4


Reactions of CC(=O)COC(=O)Cc1ccncc1
CC1=COC(O)(Cc2ccncc2)O1	202 ± 4	59 ± 4
C=C(O)COC(=O)Cc1ccncc1	295 ± 4	41 ± 4
C.O=C=COC(=O)Cc1ccncc1	387 ± 4	148 ± 4


Reactions of CC(=O)COC(=O)COO
CC(=O)COC1(O)COO1	216 ± 2	96 ± 2
C=C1COC(O)(COO)O1	266 ± 2	84 ± 2
C/C(O)=C\OC(=O)COO	309 ± 2	72 ± 2


Reactions of O=C(CN[N+](=O)[O-])OCF
O=C(C/N=[N+](\[O-])O)OCF	171 ± 3	38 ± 3
N=CC(=O)OCF.O=NO	202 ± 3	17 ± 3
C=N.O=NOC(=O)OCF	304 ± 3	41 ± 3
N=[N+]([O-])OCC(=O)OCF	323 ± 3	70 ± 3


Reactions of O=C(CP(=O)(O)O)OCS
C=S.O=C(O)CP(=O)(O)O	136 ± 3	74 ± 3
O=P(O)(O)/C=C(\O)OCS	208 ± 3	58 ± 3
O.O=C(/C=[P+](/[O-])O)OCS	253 ± 3	278 ± 3


Reactions of O=C(C[SiH3])OCC(F)F
C=C(O[SiH3])OCC(F)F	152 ± 3	20 ± 3
C=C=O.FC(F)CO[SiH3]	176 ± 3	75 ± 3
C=C(F)F.O=C(O)C[SiH3]	290 ± 3	72 ± 3
O=C=C[SiH3].OCC(F)F	304 ± 3	126 ± 3
F.O=C(C[SiH3])O/C=C\F	310 ± 3	94 ± 3